Partners for O=C=CO: lowest computed barriers found (electronic energies, gas phase; reactants and products apart; from a machine-learned potential)

| partner | products | barrier (kcal/mol) | reaction energy (kcal/mol) |
|---|---|---|---|
| dimethylborane | CB(C)O/C=C\O | 3.0 ± 0.5 | -72.5 ± 0.5 |
| methylborane | CBO/C=C\O | 1.1 ± 0.4 | -74.2 ± 0.4 |
| boron trifluoride | O/C=C(/F)OB(F)F | 22.5 ± 0.6 | -11.5 ± 0.6 |
| hydrogen chloride | O=C(Cl)CO | 7.7 ± 0.4 | -40.6 ± 0.3 |
| furan | O=C1[C@@H](O)[C@@H]2OC=C[C@H]12 | 13.9 ± 0.4 | -22.5 ± 0.4 |
| acetic acid | CC(=O)OC(=O)CO | 5.9 ± 0.3 | -38.2 ± 0.3 |
| methylamine | CNC(O)[C]O | 32.2 ± 0.4 | 11.3 ± 0.4 |
| hydrogen fluoride | C=O.F.[C-]#[O+] | 22.8 ± 0.4 | -16.9 ± 0.4 |
| hydrogen peroxide | O=C(CO)OO | 27.3 ± 0.3 | -52.6 ± 0.2 |
| phosphine | O=CC(O)P | 26.9 ± 0.5 | -38.2 ± 0.4 |